Isomers by computed energy, kcal/mol (gas phase, no zero-point energy; best shapes found)

O=C1OC([O-])=CC1(F)Cl  0.0
O=C(F)/C=C(/Cl)C(=O)[O-]  0.6 ± 0.6
O=C1C=C(Cl)C([O-])(F)O1  2.3 ± 0.6

CNC1(CN)CO[SiH2]O1  0.0
C/N=C(\CN)CO[SiH2]O  3.1 ± 0.6
CN/C(=C/N)CO[SiH2]O  6.8 ± 0.6
C/N=C(/CN)O[SiH2]OC  8.1 ± 0.6
CNC(C)(CN)O[SiH]=O  10.9 ± 0.6

C[SiH2][C@]1(O)[C@H](O)CN[C@H]1O  0.0
C[SiH2][C@@](O)(C=O)[C@H](O)CN  1.4 ± 0.7
C[SiH2]C(O)(C=O)[C-](O)C[NH3+]  65.5 ± 0.7

CC(N)(C=N)CO  0.0
COC(N)C(C)=N  6.4 ± 0.5
C[C@@]1(N)CO[C@H]1N  8.1 ± 0.5

N#CCC(=O)[C@@H]1C=CC[C@@H]1O  0.0
C/C=C\C(=C\O)C(=O)CC#N  4.6 ± 0.8
CC1C=C(C(=O)CC#N)CO1  6.6 ± 0.8
C=C/C=C(\CO)C(=O)CC#N  15.1 ± 0.8
C=C(/C=C\CO)C(=O)CC#N  18.6 ± 0.8

COC1=C(S[C@@](C)([SiH3])Br)[C@@H]1C  0.0
C/C=C(/[C]SC(C)([SiH3])Br)OC  6.4 ± 0.8
C/C=C(\[C]SC(C)([SiH3])Br)OC  7.2 ± 0.8

CC(=O)C1=C(c2ccncc2)C=CCO1  0.0
CC(=O)C/C=C\C(=C=O)c1ccncc1  2.8 ± 1.1
C=C/C=C(\C(=O)C(C)=O)c1ccncc1  3.1 ± 1.1

CNC1=CCSC(F)C1  0.0
C=C/C(=C\C(F)S)NC  18.6 ± 0.6
C=C[C@@]1(NC)C[C@@H](F)S1  18.9 ± 0.6
C/C=C(\C=C(/F)S)NC  19.4 ± 0.6
C=C[C@@]1(NC)C[C@H](F)S1  19.8 ± 0.6
CNC(/C=C\F)=C/CS  20.0 ± 0.6
C/C=C(\NC)[C@@H]1S[C@@H]1F  20.1 ± 0.6

CO[C@@H]1CC=C[C@@H]1C=O  0.0
C=CC1COC/C1=C/O  5.9 ± 0.4
C/C=C\C(C=O)=C\OC  9.5 ± 0.4
C=C/C=C(/C=O)COC  10.2 ± 0.4
C=C(C=O)/C=C\COC  14.5 ± 0.4

O=C1CC=CC1CCl  0.0
ClCC1=COCC=C1  16.7 ± 0.6
C=C/C=C(\C=O)CCl  18.1 ± 0.6
C/C=C\C(C=O)=C/Cl  19.4 ± 0.6
C/C=C\C(=C=O)CCl  20.9 ± 0.6
C=C=C/C(=C\O)CCl  36.8 ± 0.6